Computed reactions, easiest found (gas phase, electronic energies; reactants and products apart; machine-learned potential)

Start: C=CO.CC(=C=O)c1ccccc1
- C=COC(=O)C(C)c1ccccc1: activation energy 37.6 ± 0.5 kcal/mol   ΔE = -34.3 ± 0.5 kcal/mol  (addition)
- CC(=C=O)C1=C[C@@H]2C=C[C@H]1C[C@@H]2O: activation energy 37.7 ± 0.5 kcal/mol   ΔE = 1.2 ± 0.5 kcal/mol  ([4+2] cycloaddition)
- CC(=C=O)C1=CC=CCC1CC=O: activation energy 44.6 ± 0.5 kcal/mol   ΔE = 0.2 ± 0.5 kcal/mol  (addition)
- CC(=C=O)C1=CC(CC=O)C=CC1: activation energy 55.4 ± 0.6 kcal/mol   ΔE = 1.7 ± 0.5 kcal/mol  (addition)

Start: C=CO.COC(=O)C(C)=C=O
- COC(=O)C(C)C(=O)CC=O: activation energy 26.6 ± 0.4 kcal/mol   ΔE = -29.4 ± 0.5 kcal/mol  (addition)
- COC(O)(CC=O)C(C)=C=O: activation energy 28.2 ± 0.5 kcal/mol   ΔE = 1.3 ± 0.4 kcal/mol  (addition)
- C=COC(O)(OC)C(C)=C=O: activation energy 36.5 ± 0.4 kcal/mol   ΔE = 10.2 ± 0.5 kcal/mol  (addition)
- COC(=O)C(C)(C=O)CC=O: activation energy 49.2 ± 2.0 kcal/mol   ΔE = -27.0 ± 0.5 kcal/mol  (addition)
- C=COC(=O)OC.CC=C=O: activation energy 58.0 ± 0.5 kcal/mol   ΔE = 5.2 ± 0.5 kcal/mol
- COC1=C(C)C(=O)C(O)CO1: activation energy 67.7 ± 0.5 kcal/mol   ΔE = -18.3 ± 0.4 kcal/mol  ([4+2] cycloaddition)

Start: C=CO.O=C=CCc1ccc(C(F)(F)F)cc1
- O=CCC(=O)CCc1ccc(C(F)(F)F)cc1: activation energy 27.2 ± 1.2 kcal/mol   ΔE = -36.7 ± 1.2 kcal/mol  (addition)

Start: C=CO.O=C=CCCO
- O=CC/C(O)=C/CCO: activation energy 12.0 ± 0.4 kcal/mol   ΔE = -29.1 ± 0.4 kcal/mol  (addition)
- C=CO/C(O)=C/CCO: activation energy 35.6 ± 0.4 kcal/mol   ΔE = -11.9 ± 0.4 kcal/mol  (addition)
- O=C(/C=C/CO)CCO: activation energy 36.5 ± 2.0 kcal/mol   ΔE = -28.3 ± 0.4 kcal/mol  (addition)
- C=COC(=O)CCCO: activation energy 37.7 ± 0.4 kcal/mol   ΔE = -37.4 ± 0.4 kcal/mol  (addition)
- CC(O)C(=O)/C=C/CO: activation energy 40.0 ± 0.4 kcal/mol   ΔE = -30.7 ± 0.4 kcal/mol  (addition)
- CC(O)OC#CCCO: activation energy 40.9 ± 0.4 kcal/mol   ΔE = 5.7 ± 0.4 kcal/mol  (addition)
- CC(O)OCCC=C=O: activation energy 46.5 ± 0.4 kcal/mol   ΔE = -24.4 ± 0.4 kcal/mol  (addition)

Start: C=CO.O=C=CCC=O
- O=C=CCC(O)CC=O: activation energy 15.0 ± 0.4 kcal/mol   ΔE = -23.3 ± 0.4 kcal/mol  (addition)
- O=C=CCCOCC=O: activation energy 50.3 ± 0.4 kcal/mol   ΔE = -9.4 ± 0.4 kcal/mol  (addition)
- O=CCC#COCCO: activation energy 55.6 ± 0.4 kcal/mol   ΔE = 18.5 ± 0.4 kcal/mol  (addition)

Start: CC(=C=O)c1ccc(C)cc1.O
- Cc1ccc(C(C)C(=O)O)cc1: activation energy 46.9 ± 0.5 kcal/mol   ΔE = -35.1 ± 0.5 kcal/mol  (addition)